[1,2] shift of a group, calculated barrier (electronic energies, gas phase; closed-shell steps only; machine-learned potential)

barrier in kcal/mol
C#CC(C)(N)[O-]>>[CH-]=C(N)C(C)=O  28.1 ± 0.4
CCC1(OC)NOCCO1>>CCC1(OC)OCC[NH+]1[O-]  61.7 ± 2.1
O=CC[C@H](F)[C@@H]1S[C@H]1Br>>O=CCC(F)C1[CH-][S+]1Br  57.0 ± 2.1
C[C@](S)(Br)[C@](S)(Cl)C=O>>CC(S)(Br)/C(=C/[O-])[SH+]Cl  46.1 ± 2.1
CC1=CC(P)CON1>>CC1=CC(P)C[NH+]1[O-]  61.6 ± 2.1
CN(C[N+](=O)[O-])N=O>>CN(CON=O)N=O  52.1 ± 0.6
C#CC(C)(N)[O-]>>[CH-]=C(C)C(N)=O  34.9 ± 0.4
C/C=C/N=N\[SiH](C)CN>>C/C=C/[N-]/[N+](CN)=[SiH]\C  61.4 ± 0.6